Calculated reactions, lowest barriers found (electronic energies, gas phase; products apart; closed-shell steps only; machine-learned potential)

C=C(CC=O)C(=N)OC
  C=C1CC(O)N=C1OC   ΔE -41 ± 3 kJ/mol; barrier 171 ± 3 kJ/mol
  C=C(C#N)CC=O.CO   ΔE 59 ± 3 kJ/mol; barrier 272 ± 3 kJ/mol
  C=C(/C=C/O)C(=N)OC   ΔE 21 ± 3 kJ/mol; barrier 277 ± 3 kJ/mol
  C=CCC=O.COC#N   ΔE 126 ± 3 kJ/mol; barrier 444 ± 3 kJ/mol

---

CN/C(C)=C(/C)CO
  C=C(C)/C(C)=N/C.O   ΔE 14 ± 2 kJ/mol; barrier 145 ± 2 kJ/mol
  C/N=C(\C)C(C)CO   ΔE -34 ± 2 kJ/mol; barrier 215 ± 2 kJ/mol
  C=[NH+][C-](C)C(=C)C.O   ΔE 128 ± 2 kJ/mol; barrier 232 ± 2 kJ/mol
  C/N=C(C)/C(C)=C\O.[H][H]   ΔE 65 ± 2 kJ/mol; barrier 240 ± 2 kJ/mol
  C.CN=C=C(C)CO   ΔE 96 ± 2 kJ/mol; barrier 423 ± 9 kJ/mol

---

C[C@@H]1[C@@H](O)CN2CC=N[C@H]12
  C=CC(O)CN1C=NCC1   ΔE 63 ± 3 kJ/mol; barrier 245 ± 3 kJ/mol
  C[C@H]1/C=N/C/C=N\C[C@@H]1O   ΔE 115 ± 3 kJ/mol; barrier 287 ± 3 kJ/mol
  C/C=C(\O)CN1C=NCC1   ΔE 29 ± 3 kJ/mol; barrier 298 ± 3 kJ/mol
  C[C@@H]1C=CN2CC=N[C@H]12.O   ΔE 40 ± 3 kJ/mol; barrier 318 ± 3 kJ/mol
  C[C@H]1[C-]2[NH+]=CCN2C[C@@H]1O   ΔE 188 ± 3 kJ/mol; barrier 324 ± 3 kJ/mol
  C[C@H](C=O)[C@H]1N=CCN1C   ΔE 40 ± 3 kJ/mol; barrier 373 ± 3 kJ/mol
  CCC1N=CCN1CC=O   ΔE 41 ± 3 kJ/mol; barrier 374 ± 3 kJ/mol

---

C=C(C)NC#CC#CF
  CC1=[NH+][C-]=C(C#CF)C1   ΔE 51 ± 3 kJ/mol; barrier 170 ± 3 kJ/mol
  C=C=C.NC#CC#CF   ΔE 155 ± 3 kJ/mol; barrier 362 ± 3 kJ/mol

---

C[C@](O)(F)O[C@@H]1CN1
  CC(=O)F.NCC=O   ΔE -40 ± 2 kJ/mol; barrier 100 ± 2 kJ/mol
  CC(=O)OC1CN1.F   ΔE 19 ± 2 kJ/mol; barrier 149 ± 2 kJ/mol
  CC(=O)F.OC1CN1   ΔE 41 ± 2 kJ/mol; barrier 202 ± 2 kJ/mol
  C[C@@]1(F)OC[C@H](N)O1   ΔE -102 ± 2 kJ/mol; barrier 267 ± 3 kJ/mol
  C1=NC1.CC(O)(O)F   ΔE 116 ± 2 kJ/mol; barrier 293 ± 2 kJ/mol
  C=C(O)F.OC1CN1   ΔE 145 ± 2 kJ/mol; barrier 326 ± 2 kJ/mol
  C=C(F)OC1CN1.O   ΔE 145 ± 2 kJ/mol; barrier 371 ± 2 kJ/mol

---

CC(C)=C1ONPN1C
  CC(C)=C([O-])[N+](C)=[PH]=N   ΔE 23 ± 9 kJ/mol; barrier 71 ± 3 kJ/mol

---

C#CCC1CSCS1
  C#C/C=C/CSCS   ΔE 67 ± 2 kJ/mol; barrier 286 ± 2 kJ/mol
  C#CC/C=C\SCS   ΔE 87 ± 2 kJ/mol; barrier 317 ± 2 kJ/mol

---

CSSC12C=C(C1)ON2
  CSS[C@]12CC(=O)[C@H]1N2   ΔE -513 ± 9 kJ/mol; barrier 6 ± 9 kJ/mol
  CSSC(=N)CC=C=O   ΔE -600 ± 9 kJ/mol; barrier 18 ± 9 kJ/mol

---

C#CC1(O)CC=C1O
  C#C/C(O)=C(/O)C=C   ΔE -65 ± 1 kJ/mol; barrier 127 ± 1 kJ/mol
  C=C=C(O)CC=C=O   ΔE -61 ± 1 kJ/mol; barrier 151 ± 1 kJ/mol
  C#C/C(O)=C(\O)C=C   ΔE -40 ± 1 kJ/mol; barrier 161 ± 1 kJ/mol
  C#C[C@]12CC[C@@]1(O)O2   ΔE 30 ± 1 kJ/mol; barrier 282 ± 1 kJ/mol
  C#CC(O)CC=C=O   ΔE -48 ± 1 kJ/mol; barrier 317 ± 1 kJ/mol
  C=C1OC12CC=C2O   ΔE 11 ± 1 kJ/mol; barrier 324 ± 1 kJ/mol

---

CCC(=CC(C)=O)CC
  C/C=C(\C=C(\C)O)CC   ΔE 29 ± 2 kJ/mol; barrier 139 ± 2 kJ/mol
  CCC1(CC)C=C(C)O1   ΔE 92 ± 2 kJ/mol; barrier 209 ± 2 kJ/mol
  CC[C@H]1C=C(C)O[C@H]1C   ΔE 5 ± 2 kJ/mol; barrier 274 ± 2 kJ/mol

---

CCc1c[nH]sc1=N
  CC/C(C#N)=C/NS   ΔE 27 ± 2 kJ/mol; barrier 165 ± 3 kJ/mol
  CCC1(C=N)SC1=N   ΔE 63 ± 2 kJ/mol; barrier 230 ± 9 kJ/mol
  CCC1=C([NH-])[S+]=NC1   ΔE 185 ± 9 kJ/mol; barrier 241 ± 2 kJ/mol
  CCc1c[n-][sH+]c1=N   ΔE 155 ± 2 kJ/mol; barrier 252 ± 2 kJ/mol
  C=C.NC1=C=CNS1   ΔE 268 ± 2 kJ/mol; barrier 346 ± 2 kJ/mol
  CCc1cnsc1N   ΔE -64 ± 2 kJ/mol; barrier 427 ± 2 kJ/mol

---

O=C(C#CO)N=S
  OC#CC12N=S1O2   ΔE 1 ± 9 kJ/mol; barrier 114 ± 9 kJ/mol
  O=C=C1C(=O)N1S   ΔE -27 ± 9 kJ/mol; barrier 141 ± 9 kJ/mol
  O=C=C=C(O)N=S   ΔE -64 ± 9 kJ/mol; barrier 153 ± 9 kJ/mol